Isomers, calculated energies in kJ/mol (electronic energies, gas phase; best shapes found; ±3 kJ/mol)

| isomer | energy |
|---|---|
| CC1=NC2COC(Br)=C12 | 0 |
| CC1=C=C(Br)OCC=N1 | 31 |
| CC(C#CBr)/N=C\C=O | 34 |
| C/C(C#CBr)=N/C1CO1 | 74 |
| CC1=NC(Br)COC#C1 | 98 |

| isomer | energy |
|---|---|
| C=C(O)C(=C)C1=PC1 | 0 |
| OC1=C2CP3CC23C1 | 78 |
| C=C(O)C1=C2CP2C1 | 148 |